Isomers, calculated energies in kcal/mol (gas phase, no zero-point energy; best shapes found; ±0.6 kcal/mol)

isomer,energy
C=C([SiH3])C/C=C(/C)F,0.0
C=C/C(C)=C(\[SiH3])CF,3.0
C=C/C(C)=C(/[SiH3])CF,3.1
CC1=CCC1([SiH3])CF,8.5

isomer,energy
CC(CCC(=O)O)OC(=O)CCN,0.0
C[C@@]1(OC(=O)CCN)CC[C@@H](O)O1,13.4
CC(CC=C(O)O)OC(=O)CCN,21.4